Calculated reactions, lowest barriers found (electronic energies, gas phase; reactants and products apart)

**CC(C)NC=O.CSSC(C)O**
→ CC(C)N.CSSC(C)OC=O: energy change +6 ± 1 kcal/mol; Ea = 39 ± 1 kcal/mol
→ CSS[C@@H](O)C[C@H](O)NC(C)C: energy change +4 ± 1 kcal/mol; Ea = 74 ± 1 kcal/mol
→ CC(C)N.CSSC(C)(O)C=O: energy change +11 ± 1 kcal/mol; Ea = 76 ± 1 kcal/mol
**CN(N)/C(N)=C(\Cl)CO**
→ C=C(Cl)C(=N)N(C)N.O: energy change +5 ± 1 kcal/mol; Ea = 30 ± 1 kcal/mol
→ CN(N)C(=N)C(Cl)CO: energy change -12 ± 1 kcal/mol; Ea = 48 ± 1 kcal/mol
→ CNN.N=C=C(Cl)CO: energy change +34 ± 1 kcal/mol; Ea = 98 ± 1 kcal/mol
**CC(C)(C)C1C=CC(C2CC2)=[O+]1**
→ CC(C)(C)C1C=[O+]C(C2CC2)=C1: energy change +25 ± 1 kcal/mol; Ea = 35 ± 1 kcal/mol
**CC(O)/C(=C/F)OP**
→ CC(O)/C(CF)=[O+]/[PH-]: energy change +27 ± 2 kcal/mol; Ea = 46 ± 1 kcal/mol
→ C[C@@H](O)C(=O)[C@H](F)P: energy change -10 ± 1 kcal/mol; Ea = 52 ± 1 kcal/mol
→ CC1OPO/C1=C\F.[H][H]: energy change 0 ± 1 kcal/mol; Ea = 61 ± 1 kcal/mol
→ C[C@@H]1O[C@]1(CF)OP: energy change +4 ± 1 kcal/mol; Ea = 66 ± 1 kcal/mol
→ C=C/C(=C/F)OP.O: energy change +12 ± 1 kcal/mol; Ea = 69 ± 1 kcal/mol
→ CC=O.F/C=C\OP: energy change +16 ± 1 kcal/mol; Ea = 86 ± 1 kcal/mol
→ C.O=C/C(=C/F)OP: energy change +11 ± 1 kcal/mol; Ea = 89 ± 1 kcal/mol